Loss of hydrogen cyanide, calculated (electronic energies, gas phase; products apart; closed-shell steps only; machine-learned potential, ±0.7 kcal/mol)

(reaction energy; kcal/mol)
C=NC(C#CC)(C=N)OC | C#N.CC=C=C(C=N)OC | -0.6
C=CC(C)(N=C)OC(C)C | C#N.C/C=C(\C)OC(C)C | -0.8
C=NCC(=C)/N=C(\Cl)OC | C#N.C=C(C)/N=C(\Cl)OC | -0.9
N#CC(O)(C=O)OCF | C#N.O=CC(=O)OCF | 3.3
CNC(C)N(O)C=C=N | C#N.[CH]N(O)C(C)NC | 24.1
C=N/C=C1\OCCC1C=O | C#N.C=C1OCCC1C=O | 2.8
N#CN1CCOCC1 | C#N.C1=NCCOC1 | 18.3